Isomers, calculated energies in kcal/mol (electronic energies, gas phase; best shapes found; ±0.5 kcal/mol)

C=C(C#CCl)CCCN  0
C=C(C#CCl)C(C)CN  1
C[C@@]1(C#CCl)C[C@H]1CN  7
C[C@@]12/C(=C\Cl)[C@@H]1[C@H]2CN  11

---

CO/C=C(\[O-])CO  0
COC/C(O)=C\[O-]  6
COCC(=O)C[O-]  10
COC/C([O-])=C\O  13
[CH2-]OCC(=O)CO  42

---

C=C([O-])C(O)C#CC  0
CC#C/C(O)=C(/C)[O-]  4
CC#CC([O-])C(C)=O  8
[CH2-]C#CC(O)C(C)=O  12
CC(=O)C1[C-]=C(C)O1  27

---

CCC1=C(C)[C@@H]2CC[C@H]1C2  0
C=C[C@@H]1CC=C(CC)[C@H]1C  9
C=C[C@H]1CC=C(C)[C@@H]1CC  10
CCC1=CCC[C@@H]2C[C@]12C  11